Isomers, calculated energies in kJ/mol (gas phase, no zero-point energy; best shapes found)

C=C(C)C(=O)OCCBr  0
O=C(OCCBr)C1CC1  26 ± 3
OC(OCCBr)=C1CC1  195 ± 3

O=C1COC2N=C2CS1  0
O=CC(=O)SCC1C=N1  13 ± 3
OC1=COC2N=C2CS1  62 ± 3
O=C(CO)S/C=C1C=N\1  72 ± 3
[NH-]C1=COCC(=O)[S+]=C1  99 ± 9
N=C1[C]OCC(=O)SC1  107 ± 3
[CH]OCC(=O)SCC#N  136 ± 3